Easiest reactions found, calculated (electronic energies, gas phase; products apart; closed-shell steps only; machine-learned potential)

From CC(=O)c1cccc(C2CC2)c1
- C/C=C/c1cccc(C(C)=O)c1: ΔE = -9.1 ± 0.5 kcal/mol, barrier 63.4 ± 2.1 kcal/mol
- C=CCc1cccc(C(C)=O)c1: ΔE = -4.5 ± 0.5 kcal/mol, barrier 63.9 ± 2.1 kcal/mol

From N#CCc1cccc(-c2ccc(N)cc2)c1
- N#CCc1cccc(C2=CCC(=N)C=C2)c1: ΔE = 28.3 ± 1.1 kcal/mol, barrier 89.4 ± 2.3 kcal/mol

From N#Cc1cccc(S)c1
- N#CC1=CC=CC(=S)C1: ΔE = 23.8 ± 0.6 kcal/mol, barrier 65.9 ± 0.6 kcal/mol  (hydrogen shift)
- N#CC1=CC(=S)CC=C1: ΔE = 25.2 ± 0.6 kcal/mol, barrier 66.7 ± 0.6 kcal/mol  ([1,3] hydrogen shift)

From NCc1cccc([N+](=O)[O-])c1
- NCc1cccc(ON=O)c1: ΔE = 2.1 ± 0.8 kcal/mol, barrier 64.6 ± 0.8 kcal/mol  ([1,2] shift of a group)

From O=C(O)c1cccc(-c2cccs2)c1
- O=C=O.c1ccc(-c2cccs2)cc1: ΔE = -2.5 ± 1.0 kcal/mol, barrier 74.5 ± 1.0 kcal/mol  (loss of carbon dioxide)

From CC(=O)Cc1cccc(S(C)=O)c1
- CC(=O)CC1=C[C-]2C=CC1O[S+]2C: ΔE = 77.3 ± 1.0 kcal/mol, barrier 86.6 ± 0.9 kcal/mol  (ring closure (ring of 6))